Computed reactions and their energies (gas phase, electronic energies; products apart; closed-shell steps only; from a machine-learned potential)

Reactant: CCC(C)/C(C)=C/SC
Product: C.C=C(C=S)C(C)CC
Reaction energy: 15.4 ± 0.6 kcal/mol


Reactant: CO/C(CO)=N\N
Product: CC(O)(CO)N=N
Reaction energy: -7.5 ± 0.5 kcal/mol

Reactant: CO/C(CO)=N\N
Product: C=O.CO.[C-]#[N+]N
Reaction energy: 55.5 ± 0.5 kcal/mol

Reactant: CO/C(CO)=N\N
Product: CO/C(=C\O)NN
Reaction energy: 16.4 ± 0.5 kcal/mol


Reactant: C[C@@H]1O[C@H]2C[C@@H]1[C@@H]2Cl
Product: C=COC(C)/C=C/Cl
Reaction energy: 3.9 ± 0.6 kcal/mol

Reactant: C[C@@H]1O[C@H]2C[C@@H]1[C@@H]2Cl
Product: C=C[C@@H]1C[C@H](O)[C@H]1Cl
Reaction energy: -2.3 ± 0.6 kcal/mol

Reactant: C[C@@H]1O[C@H]2C[C@@H]1[C@@H]2Cl
Product: C[C@@H]1[C@H](Cl)[C]O[C@H]1C
Reaction energy: 23.3 ± 0.6 kcal/mol


Reactant: CC(O)=C=C=CP
Product: CC(=O)C#CCP
Reaction energy: -14.2 ± 0.5 kcal/mol

Reactant: CC(O)=C=C=CP
Product: CC(O)=C=C1CP1
Reaction energy: 1.2 ± 0.5 kcal/mol

Reactant: CC(O)=C=C=CP
Product: CC(O)C#CC=P
Reaction energy: -2.3 ± 0.5 kcal/mol

Reactant: CC(O)=C=C=CP
Product: CC(O)=C=CC=P
Reaction energy: -7.0 ± 0.5 kcal/mol

Reactant: CC(O)=C=C=CP
Product: C/C(O)=C/C1=[PH]=C1
Reaction energy: -12.8 ± 0.5 kcal/mol

Reactant: CC(O)=C=C=CP
Product: C=C(O)C#CCP
Reaction energy: -3.9 ± 0.5 kcal/mol

Reactant: CC(O)=C=C=CP
Product: C.O=C=C=C=CP
Reaction energy: 13.3 ± 0.5 kcal/mol


Reactant: C=CO/C(=C\O)CC
Product: CC[C@@]1(C=O)O[C@@H]1C
Reaction energy: -6.4 ± 0.3 kcal/mol

Reactant: C=CO/C(=C\O)CC
Product: C=C.CCC(=O)C=O
Reaction energy: 2.2 ± 0.3 kcal/mol


Reactant: CP1CCC(C)(F)C(=C=O)N1
Product: C=PCCC(C)(F)C(=N)C=O
Reaction energy: 23.3 ± 0.8 kcal/mol

Reactant: CP1CCC(C)(F)C(=C=O)N1
Product: CP1CCC(C)(F)C(=N)C1=O
Reaction energy: -3.3 ± 0.8 kcal/mol

Reactant: CP1CCC(C)(F)C(=C=O)N1
Product: C/P=C\CC(C)(F)C(=N)C=O
Reaction energy: 22.4 ± 0.8 kcal/mol

Reactant: CP1CCC(C)(F)C(=C=O)N1
Product: CCC(C)(F)C(=C=O)/N=P/C
Reaction energy: 21.0 ± 0.8 kcal/mol